Calculated reaction energies (gas phase, electronic energies; products apart; ±0.03 eV)

product, reaction energy (eV)

CC/N=C(/ON(C)C)C(C)O
C=NC.CCNC(=O)C(C)O	-1.69